Calculated reactions, lowest barriers found (gas phase, no zero-point energy; reactants and products apart; closed-shell steps only; machine-learned potential)

product, reaction energy, barrier (kcal/mol)

CO[C@H]1C[C@@H](C)[C@H](Br)O1
Br.CO/C=C\C(C)C=O	29.9 ± 0.7	54.4 ± 0.7
CO[C@H]1C[C@H](Br)[C@@H](C)O1	2.0 ± 0.6	63.8 ± 0.6
COCCC(C)C(=O)Br	0.5 ± 0.6	73.4 ± 0.7
COC(O)C/C(C)=C/Br	13.1 ± 0.6	88.0 ± 0.6
CC(C)=C=C=S
C=C(C)C#CS	6.1 ± 0.4	56.8 ± 0.4
C=C(C)C=C=S	-8.4 ± 0.4	65.5 ± 0.4
C/C(F)=C(\O)Cl.CPC(=O)F
C/P=C(\F)O[C@](C)(F)[C@H](O)Cl	-0.7 ± 0.8	34.1 ± 0.8
C=C(F)[C@](O)(Cl)[C@@](O)(F)PC	-5.4 ± 0.8	34.6 ± 0.8
C/C(F)=C(/Cl)O[PH2](C)C(=O)F	11.8 ± 0.8	37.0 ± 0.8
CPC(=O)C(O)(Cl)C(C)(F)F	-24.2 ± 0.8	38.8 ± 0.8
CPC(O)(F)O/C(Cl)=C(\C)F	-0.3 ± 0.8	39.0 ± 0.8
BC[C@]1([SiH2]C)C[C@@H](Cl)C(=S)O1
BOC(=S)C(Cl)CC(=C)[SiH2]C	-18.9 ± 0.8	13.7 ± 0.8
C[SiH2][C@]1(C[C@@H](Cl)C=S)CBO1	-18.2 ± 0.8	32.6 ± 0.8
C[SiH2]C1=C[BH2-][SH+]C(=O)C(Cl)C1	-3.7 ± 0.8	39.1 ± 0.8
BCC1([SiH2]C)C=CC(=S)O1.Cl	7.8 ± 0.8	57.6 ± 0.8
BC/C(=C/C(Cl)C(O)=S)[SiH2]C	5.0 ± 0.8	64.5 ± 0.8
BCC1([SiH2]C)CC(Cl)=C(S)O1	11.9 ± 0.8	67.4 ± 0.8
C1=NC2=C1ON2.CC1=CON1N
C=C1[C@H]([C@]23C=N[C@H]2NO3)ON1N	-86.5 ± 0.8	5.3 ± 0.9
C=CNC(O)CC(=S)CO
CC=N.O=CCC(=S)CO	12.5 ± 0.7	35.7 ± 0.7
C=CN.O=CCC(=S)CO	15.5 ± 0.7	47.7 ± 0.7
C=C/N=C/CC(=S)CO.O	11.8 ± 0.7	59.9 ± 0.7
CNC(C)=[N+]=C=C(N)[O-]
CC1=NC(C(N)=O)CN1	-56.8 ± 0.7	18.4 ± 0.7
CNC1(C)N=CC(=N)O1	-30.8 ± 0.6	35.9 ± 0.7
C=C(N=C=C(N)O)NC	16.3 ± 0.7	38.1 ± 0.6
C/N=C(/C)N=C=C(N)O	11.1 ± 0.6	44.3 ± 0.6
CCC(C)(C)C(O)(CC)CCl
CC/C(=C\Cl)C(C)(C)CC.O	9.8 ± 0.8	69.0 ± 0.8
CC/C(=C/Cl)C(C)(C)CC.O	14.4 ± 0.8	73.2 ± 0.8
CCC(=O)CCl.CCC(C)C	7.9 ± 0.8	86.8 ± 0.8